Computed reactions, easiest found (gas phase, no zero-point energy; reactants and products apart; closed-shell steps only)

CC(C)(N)OS.CC1CN=C1S

| product | barrier (kcal/mol) | reaction energy (kcal/mol) |
|---|---|---|
| CC(C/N=C/S)SOC(C)(C)N | 62.7 ± 2.2 | -26.1 ± 0.8 |
| CC1CN=C1SOC(C)(C)N.S | 67.2 ± 0.9 | -7.6 ± 0.8 |

COC(F)C(=N)CN

| product | barrier (kcal/mol) | reaction energy (kcal/mol) |
|---|---|---|
| C=O.NC/C(N)=C\F | 64.4 ± 0.6 | 23.5 ± 0.6 |
| COC(F)/C(N)=C\N | 68.8 ± 0.6 | 2.8 ± 0.6 |
| C.N#CCN.O=CF | 79.7 ± 0.6 | 1.3 ± 0.6 |
| CN.COC(F)C#N | 101.1 ± 0.6 | 18.0 ± 0.6 |

C=C1N=C(OC#CC)SN1

| product | barrier (kcal/mol) | reaction energy (kcal/mol) |
|---|---|---|
| CC#COC(=S)/N=C1/CN1 | 47.8 ± 0.7 | 23.6 ± 0.7 |
| CC#COC(=S)N1CC1=N | 56.1 ± 2.1 | 23.7 ± 0.7 |
| C=C1N=S=C(OC#CC)N1 | 74.5 ± 0.7 | 22.1 ± 0.7 |

C/N=C1\C(=O)C2(C)CN12

| product | barrier (kcal/mol) | reaction energy (kcal/mol) |
|---|---|---|
| C=NC1=C(O)C2(C)CN12 | 52.0 ± 0.6 | 20.4 ± 0.7 |
| C/N=C/C(=O)C1(C)C=N1 | 60.4 ± 0.6 | 3.7 ± 0.6 |
| C=C1CN=C(NC)C1=O | 64.2 ± 0.6 | -41.1 ± 0.6 |
| C=C1CN/C(=N/C)C1=O | 66.1 ± 0.6 | -30.9 ± 0.6 |

C=CN1NC1C.CCC#CC=O

| product | barrier (kcal/mol) | reaction energy (kcal/mol) |
|---|---|---|
| CCC1=C=CO[C@H](N2N[C@@H]2C)C1 | 32.4 ± 0.8 | -7.2 ± 0.8 |
| CCC1=C=COC[C@H]1N1N[C@H]1C | 41.0 ± 0.8 | -3.9 ± 0.8 |
| CCC(=C=CO)/C=C\N1NC1C | 46.2 ± 0.8 | -18.2 ± 0.8 |

CC/C(=C\N)CP

| product | barrier (kcal/mol) | reaction energy (kcal/mol) |
|---|---|---|
| CCC1(CN)CP1 | 59.7 ± 0.5 | -0.1 ± 0.5 |
| C.C=C(C=N)CP | 69.8 ± 0.5 | 14.6 ± 0.5 |
| CCC(C=N)CP | 73.5 ± 0.5 | 1.6 ± 0.5 |

CS/C(C)=C(/C)F

| product | barrier (kcal/mol) | reaction energy (kcal/mol) |
|---|---|---|
| CC1(C)SC1(C)F | 68.7 ± 2.1 | -7.3 ± 0.5 |
| C=C=C(C)SC.F | 72.3 ± 0.5 | 24.3 ± 0.5 |
| C=C(SC)C(C)F | 73.5 ± 0.5 | 1.4 ± 0.5 |
| CSC(F)=C(C)C | 101.7 ± 0.5 | -0.4 ± 0.5 |

Cn1onc(N)c1=N.[c-]1nsc[nH+]1

| product | barrier (kcal/mol) | reaction energy (kcal/mol) |
|---|---|---|
| Cn1onc(N)c1=N.c1ncsn1 | 2.4 ± 0.9 | -45.8 ± 0.9 |

CC[C@H](O)[C@@](C)(O)CO

| product | barrier (kcal/mol) | reaction energy (kcal/mol) |
|---|---|---|
| C=C(CO)C(O)CC.O | 75.4 ± 0.4 | 18.9 ± 0.4 |
| C.CCC(O)C(=O)CO | 89.6 ± 0.5 | 9.0 ± 0.4 |
| CC(=O)CO.CCCO | 99.9 ± 0.4 | 14.5 ± 0.4 |
| C=O.CC[C@H](O)[C@@H](C)O | 100.8 ± 0.4 | 22.7 ± 0.4 |

O=C(F)/C(F)=N\OCO

| product | barrier (kcal/mol) | reaction energy (kcal/mol) |
|---|---|---|
| C=O.O=C(F)/C(F)=[NH+]\[O-] | 29.0 ± 0.6 | 31.2 ± 0.6 |
| C=O.O=C(F)/C(F)=N\O | 55.8 ± 0.6 | 17.9 ± 0.6 |
| C=O.O=NC(F)C(=O)F | 56.9 ± 0.6 | 32.0 ± 0.6 |
| O=NC(F)(CO)C(=O)F | 71.2 ± 2.1 | 9.3 ± 0.6 |
| N=C(F)C(=O)F.O=CO | 78.4 ± 0.7 | -44.9 ± 0.6 |
| O=CO/N=C(/F)C(=O)F.[H][H] | 91.8 ± 0.7 | 19.5 ± 0.6 |

C=NC/C(CF)=N/C(N)SC

| product | barrier (kcal/mol) | reaction energy (kcal/mol) |
|---|---|---|
| C=NCC(CF)/N=C\N.C=S | 38.3 ± 0.8 | 13.5 ± 0.8 |
| C=NC/C(CF)=N/C=N.CS | 41.5 ± 0.8 | 14.7 ± 0.8 |
| CS[C@H](N)N1CN=C[C@H]1CF | 48.5 ± 0.8 | -15.7 ± 0.8 |
| CSC(N)N1CNC/C1=C/F | 55.9 ± 0.8 | -8.0 ± 0.8 |
| C=NC/C(C)=N/C(=N)SC.F | 78.4 ± 0.8 | -8.3 ± 0.8 |

C[C@H]1O[C@@]1(C)[C@@H](Cl)CSN

| product | barrier (kcal/mol) | reaction energy (kcal/mol) |
|---|---|---|
| C=C[C@@](C)(O)[C@@H](Cl)CSN | 62.4 ± 0.7 | -6.5 ± 0.7 |
| CC(=O)[C@@H](C)[C@@H](Cl)CSN | 64.5 ± 2.1 | -24.3 ± 0.7 |